Calculated reactions (gas phase, electronic energies; products apart; closed-shell steps only)

C[B:1]1CCC[CH:2]1[CH2:3]Cl>>C[BH:1]CCC/[CH:2]=[CH:3]/Cl
broken B1-C2, C3-H4; formed B1-H4
barrier 37 ± 1 kcal/mol; reaction energy 25 ± 1 kcal/mol

CB1CCC[CH:1]1[CH2:2][Cl:3]>>CB1CCC[C:1]1=[CH2:2].[ClH:3]
broken C1-H4, C2-Cl3; formed Cl3-H4
barrier 53 ± 1 kcal/mol; reaction energy 17 ± 1 kcal/mol

C[B:1]1CCC[CH:2]1[CH2:3][Cl:4]>>C[B:1]1CCC[CH:2]=[CH:3]1.[ClH:4]
broken B1-C2, C3-Cl4, C3-H5; formed B1-C3, Cl4-H5
barrier 54 ± 1 kcal/mol; reaction energy 10 ± 1 kcal/mol

C[B:1]1[CH2:2]CC[CH:3]1CCl>>C/[B:1]=[C:3](\CCl)CC[CH3:2]
broken B1-C2, C3-H4; formed C2-H4
barrier 59 ± 1 kcal/mol; reaction energy 39 ± 1 kcal/mol

C[B:1]1[CH2:2]CC[CH:3]1CCl>>C/[B:1]=[CH:2]/CC[CH2:3]CCl
broken B1-C3, C2-H4; formed C3-H4
barrier 61 ± 1 kcal/mol; reaction energy 39 ± 1 kcal/mol

CB1CC[CH2:1][CH:2]1[CH2:3][Cl:4]>>CB1CC[CH2:1][CH2:3][CH:2]1[Cl:4]
broken C1-C2, C3-Cl4; formed C1-C3, C2-Cl4
barrier 70 ± 1 kcal/mol; reaction energy -5 ± 1 kcal/mol

CC1PCO[N:1]1[CH2:2][OH:3]>>CC1PCO[NH:1]1.[CH2:2]=[O:3]
broken N1-C2, O3-H4; formed N1-H4
barrier 45 ± 1 kcal/mol; reaction energy 21 ± 1 kcal/mol

CC1N(CO)[O:3][CH2:2][PH:1]1>>CC(N(CO)[OH:3])[P:1]=[CH2:2]
broken P1-H4, C2-O3; formed O3-H4
barrier 61 ± 1 kcal/mol; reaction energy 12 ± 1 kcal/mol

CC1P[CH2:1]O[N:2]1CO>>CC1P[CH-:1]O[NH+:2]1CO
broken C1-H3; formed N2-H3
barrier 67 ± 1 kcal/mol; reaction energy 61 ± 1 kcal/mol

C[CH:1]1PC[O:2][N:3]1CO>>C/[C:1](PC[OH:2])=[N:3]\CO
broken C1-H4, O2-N3; formed O2-H4
barrier 69 ± 2 kcal/mol; reaction energy -25 ± 1 kcal/mol

CPN[C@H:1]1[CH2:2][C@@H:3]1Cl>>CPN[CH2:1]/[CH:2]=[CH:3]/Cl
broken C1-C3, C2-H4; formed C1-H4
barrier 66 ± 1 kcal/mol; reaction energy -5 ± 1 kcal/mol

CPN[C@H]1[CH2:1][C@@H:2]1[Cl:3]>>CPNC1[CH:1]=[CH:2]1.[ClH:3]
broken C1-H4, C2-Cl3; formed Cl3-H4
barrier 80 ± 1 kcal/mol; reaction energy 41 ± 1 kcal/mol

CPN[C@H:1]1C[C@@H:2]1[Cl:3]>>CPN[C:1]1=[CH:2]C1.[ClH:3]
broken C1-H4, C2-Cl3; formed Cl3-H4
barrier 81 ± 1 kcal/mol; reaction energy 36 ± 1 kcal/mol

CP[NH:1][C@@H:2]1[C@@H](Cl)[CH2:3]1>>CP/[N:1]=[CH:2]/C(Cl)[CH3:3]
broken N1-H4, C2-C3; formed C3-H4
barrier 86 ± 1 kcal/mol; reaction energy -13 ± 1 kcal/mol

ClC1=C=[C:1](CCBr)[CH2:2]N=C1>>Cl/C(C#[C:1]CCBr)=C/N=[CH2:2]
broken C1-C2
barrier 25 ± 1 kcal/mol; reaction energy -6 ± 1 kcal/mol

Cl[C:1]1=C=C(CCBr)[CH2:2][N:3]=[CH:4]1>>Cl[C:1]#CC(CCBr)=[CH2:2].[N:3]#[CH:4]
broken C1-C4, C2-N3
barrier 36 ± 1 kcal/mol; reaction energy 5 ± 1 kcal/mol

BrCCC1=C=[C:2]([Cl:1])C=N[CH2:3]1>>BrCCc1c#[c:2]cn[cH:3]1.[ClH:1]
broken Cl1-C2, C3-H4; formed Cl1-H4
barrier 56 ± 1 kcal/mol; reaction energy 5 ± 1 kcal/mol

ClC1=C=C([CH2:1][CH2:2][Br:3])CN=C1>>ClC1=C=C([CH:1]=[CH2:2])CN=C1.[BrH:3]
broken C1-H4, C2-Br3; formed Br3-H4
barrier 57 ± 1 kcal/mol; reaction energy 18 ± 1 kcal/mol